Computed barriers and reaction energies (electronic energies, gas phase; relative to separate molecules; machine-learned potential, ±4 kJ/mol)

CC(=O)C/[CH:1]=[CH:2]/C(C)=O.C[N+](=[CH2:3])[O-:4] → CC(=O)C[C@@H:1]1[C@@H:2](C(C)=O)[CH2:3]N(C)[O:4]1 ([3+2] cycloaddition): formed C1–O4, C2–C3; barrier 43 kJ/mol   energy change -128 kJ/mol

CC(=O)C/C=C/[C:1](C)=[O:2].C[N+](=[CH2:3])[O-:4] → CC(=O)C/C=C/[C:1]1(C)[O:2][CH2:3]N(C)[O:4]1 ([3+2] cycloaddition): formed C1–O4, O2–C3; barrier 52 kJ/mol   energy change -58 kJ/mol